Calculated reactions (electronic energies, gas phase; relative to separate molecules; closed-shell steps only; from a machine-learned potential)

From CC(=O)O.N

| product | barrier (eV) | kind |
|---|---|---|
| CC(N)(O)O | 1.76 ± 0.02 | addition |
| CC(N)=O.O | 1.92 ± 0.02 |  |
| C.N.O=C=O | 2.34 ± 0.02 | loss of methane |

---

From O=C(O)COc1ccccc1

| product | barrier (eV) | kind |
|---|---|---|
| C=C(O)OC1C=CC=CC1=O | 2.84 ± 0.02 | [3,3] sigmatropic shift |
| O=C1COC2(C=CC=CC2)O1 | 2.86 ± 0.02 |  |
| COc1ccccc1.O=C=O | 3.43 ± 0.02 | loss of carbon dioxide |
| O[C@]12COC3=C[C@H](C=C[C@H]31)O2 | 3.53 ± 0.02 |  |
| O=C1CO[C@H]2C=CC=C[C@@H]2O1 | 3.65 ± 0.02 |  |

---

From C=[O+][O-].CC(=O)O

| product | barrier (eV) | kind |
|---|---|---|
| CC1(O)OCOO1 | -0.02 ± 0.01 | [3+2] cycloaddition |
| C=C(O)OCOO | 0.45 ± 0.01 | addition |
| O=C(O)CCOO | 0.92 ± 0.01 | addition |
| C=O.O=C(O)CO | 0.93 ± 0.01 |  |

---

From Br.O=C(O)CC(F)(F)F

| product | barrier (eV) | kind |
|---|---|---|
| OC(O)(Br)CC(F)(F)F | 0.99 ± 0.03 | addition |
| O.O=C(Br)CC(F)(F)F | 1.39 ± 0.03 |  |

---

From C/C=C(C)/C(C#N)=C/NO

| product | barrier (eV) | kind |
|---|---|---|
| C/C=C(\C)C(=C=N)/C=[NH+]\[O-] | 1.63 ± 0.03 | [1,6] hydrogen shift |
| C/C=C(\C)C(C#N)/C=[NH+]\[O-] | 1.65 ± 0.03 | [1,4] hydrogen shift |
| C/C=C(\C)C(C#N)/C=N/O | 2.53 ± 0.03 | [1,3] hydrogen shift |

---

From CSCC(=O)O.P

| product | barrier (eV) | kind |
|---|---|---|
| CSCC(O)(O)P | 2.37 ± 0.02 | addition |
| CSCC(O)OP | 3.04 ± 0.03 | addition |
| CSCC=O.OP | 3.24 ± 0.02 |  |

---

From COCSC(=[NH2+])C(=O)[O-]

| product | barrier (eV) | kind |
|---|---|---|
| COCSC(=N)C(=O)O | 0.16 ± 0.03 | [1,4] hydrogen shift |
| COCS[C]N.O=C=O | 0.32 ± 0.03 | dissociation |
| C=O.CSC(=[NH2+])C(=O)[O-] | 3.02 ± 0.03 | loss of formaldehyde |

---

From FC1CCC=CCO1

| product | barrier (eV) | kind |
|---|---|---|
| C=CCCCC(=O)F | 2.51 ± 0.02 |  |
| C1=CCOC=CC1.F | 2.53 ± 0.02 | loss of hydrogen fluoride |
| C=CC(F)CCC=O | 2.69 ± 0.02 |  |
| C=C/C=C\CC(O)F | 3.18 ± 0.09 |  |
| CC1=CCCC(F)O1 | 4.82 ± 0.02 |  |
| FCC1CC=CCO1 | 4.88 ± 0.03 |  |

---

From CC#CCOCON

| product | barrier (eV) | kind |
|---|---|---|
| C=C=C=C.NOCO | 3.12 ± 0.02 |  |

---

From CC1CNOP1.[SiH3]C1=CCO1

| product | barrier (eV) | kind |
|---|---|---|
| C[C@H]1CNOP1[C@H]1CO[C@@H]1[SiH3] | 1.24 ± 0.03 | addition |
| CC1CNO[P-]1.[SiH3]C1=[O+]CC1 | 1.52 ± 0.04 | hydrogen transfer between molecules |
| C[C@H]1CN([C@@]2([SiH3])CCO2)OP1 | 1.78 ± 0.04 | addition |

---

From CN.CS(=O)(=O)CC(=O)O

| product | barrier (eV) | kind |
|---|---|---|
| CNC(O)(O)CS(C)(=O)=O | 1.09 ± 0.03 | addition |
| CN.CS(=O)(=O)C=C(O)O | 1.27 ± 0.03 | hydrogen shift, carried by another molecule |
| CNS(C)(=O)(O)CC(=O)O | 2.50 ± 0.03 | addition |

---

From C=C(N)P(Br)N/C(C)=C\C

| product | barrier (eV) | kind |
|---|---|---|
| C/C=C(/C)NP(Br)C(C)=N | 3.07 ± 0.03 | [1,3] hydrogen shift |
| C=C(N)P(Br)/N=C(\C)CC | 3.09 ± 0.03 | [1,3] hydrogen shift |
| [CH-]=C([NH3+])P(Br)N/C(C)=C\C | 3.21 ± 0.03 | [1,3] hydrogen shift |
| C=C(N)C(C)P(Br)C(=C)N | 3.75 ± 0.03 |  |